Loss of hydrogen cyanide: 12 computed examples (gas phase, no zero-point energy; products apart; closed-shell steps only; machine-learned potential, ±0.6 kcal/mol)

(reaction energy; kcal/mol)
C=NN(S)C(=C)O>>C#N.C/C(O)=N/S  -26
C=NN(S)C(=C)O>>C#N.C/C(O)=N\S  -26
C=N[C@@](C)(O)C(=C)[C@@H](C)O>>C#N.C/C(O)=C(/C)C(C)O  +4
C=NC(CF)(CBr)N=C=O>>C#N.O=C/N=C(\CF)CBr  +22
C=NC(CF)(CBr)N=C=O>>C#N.O=C/N=C(/CF)CBr  +22
C[C@@H]1NC=C[C@H]1C=N>>C#N.CC1C=CCN1  +15
C=NOC(C)(F)F>>C#N.CC(O)(F)F  -31
C#CCC(=O)CON=C>>C#CCC(=O)CO.C#N  -29
C=C/C=C(\C)C(=O)N=C>>C#N.C=CCC(C)=C=O  +20
N#CC/C=C/P>>C#N.C=CC=P  +25
CC(SC#N)C1(C)CC1>>C#N.CC(=S)C1(C)CC1  +20
C/C=C(/C)C#CC=N>>C#C/C(C)=C\C.C#N  +12